[R]C(Cl)C[O-] ([1,3] hydrogen shift): calculated barriers for 52 substituents R (electronic energies, gas phase; lowest routes found)

R = ethyl: CCC(Cl)C[O-] → CC[C-](Cl)CO

barrier, reaction energy (kcal/mol)
cyano: 25.6 ± 0.5, -1.5 ± 0.4
trifluoromethyl: 26.1 ± 0.6, 2.8 ± 0.6
formyl: 26.4 ± 0.5, -9.7 ± 0.4
nitro: 26.5 ± 0.5, -15.9 ± 0.5
acetyl: 26.9 ± 0.5, -5.8 ± 0.5
carboxy: 27.3 ± 0.5, -9.4 ± 0.5
4-cyanophenyl: 27.4 ± 0.9, -5.8 ± 0.8
ethynyl: 27.6 ± 0.4, 0.6 ± 0.4
4-pyridyl: 27.6 ± 0.7, -3.0 ± 0.7
methoxycarbonyl: 27.9 ± 0.6, -7.1 ± 0.6
4-(trifluoromethyl)phenyl: 28.2 ± 1.0, -2.6 ± 1.0
bromo: 28.9 ± 0.3, 8.1 ± 0.4
methylsulfonyl: 29.0 ± 0.6, -0.2 ± 0.6
4-chlorophenyl: 29.3 ± 0.8, 2.5 ± 0.8
trifluoromethoxy: 29.4 ± 0.6, 7.5 ± 0.6
chloro: 29.4 ± 0.4, 9.2 ± 0.3
phenyl: 29.6 ± 0.7, 3.9 ± 0.7
4-methylphenyl: 29.9 ± 0.8, 5.0 ± 0.8
4-fluorophenyl: 30.3 ± 0.8, 6.0 ± 0.8
4-methoxyphenyl: 30.4 ± 0.8, 7.1 ± 0.9
methylthio: 30.7 ± 0.5, 7.8 ± 0.4
4-aminophenyl: 30.9 ± 0.8, 8.1 ± 0.8
isopropenyl: 31.0 ± 0.5, 7.0 ± 0.5
2-furyl: 31.3 ± 0.6, 6.2 ± 0.6
dimethylphosphino: 31.6 ± 0.5, 7.1 ± 0.5
methoxy: 31.7 ± 0.4, 13.1 ± 0.4
methylsulfinyl: 31.9 ± 0.6, 6.7 ± 0.5
difluoromethyl: 32.0 ± 0.5, 10.9 ± 0.5
phenoxy: 32.2 ± 0.8, 11.6 ± 0.8
2-thienyl: 33.1 ± 0.7, 7.2 ± 0.6
fluoro: 33.2 ± 0.4, 14.8 ± 0.3
fluoromethyl: 33.5 ± 0.4, 11.8 ± 0.4
methoxymethyl: 33.8 ± 0.5, 16.7 ± 0.5
acetoxy: 34.2 ± 0.6, 14.9 ± 0.6
cyclopropyl: 34.5 ± 0.5, 16.3 ± 0.5
aminomethyl: 35.1 ± 0.5, 17.9 ± 0.4
tert-butyl: 35.1 ± 0.6, 19.4 ± 0.6
vinyl: 35.2 ± 0.4, 7.3 ± 0.5
cyclobutyl: 35.5 ± 0.6, 18.7 ± 0.6
H: 35.9 ± 0.3, 18.9 ± 0.3
ethyl: 36.0 ± 0.4, 19.1 ± 0.4
allyl: 36.3 ± 0.5, 19.3 ± 0.5
isopropyl: 36.4 ± 0.5, 19.7 ± 0.5
cyanomethyl: 36.4 ± 0.5, 18.6 ± 0.5
methyl: 36.9 ± 0.4, 20.5 ± 0.3
oxiranyl: 37.2 ± 0.5, 16.4 ± 0.5
propargyl: 37.2 ± 0.5, 19.8 ± 0.5
carboxymethyl: 37.4 ± 0.6, 20.1 ± 0.6
benzyl: 37.9 ± 0.8, 21.0 ± 0.8
2-oxopropyl: 38.0 ± 0.6, 18.8 ± 0.6
hydroxymethyl: 42.9 ± 0.4, 26.0 ± 0.4
acetamido: 43.8 ± 0.6, 23.9 ± 0.6